Lowest calculated barriers found (electronic energies, gas phase; closed-shell steps only; ±0.03 eV)

Reactant: C=CN1NCCC1F
Product: C/C=N\C(F)CC=N
Barrier: 2.39 eV
Reaction energy: -0.57 eV

Reactant: C=CN1NCCC1F
Product: C/C=N/C(F)CC=N
Barrier: 2.91 eV
Reaction energy: -0.76 eV

Reactant: CO/C(=C/P)N=C(C)C
Product: COC1=NC(C)(C)PC1
Barrier: 2.09 eV
Reaction energy: -1.20 eV